Calculated reaction path (gas phase, no zero-point energy; ±3 kJ/mol)

CC1C(=N)CC2(CCC2)C1=O → CCC(=O)C1(CC#N)CCC1

Reactant (Å):
C -2.7 -0.7 0.8
C -1.2 -0.4 0.9
C -0.8 1.0 1.3
N -1.2 1.7 2.2
C 0.3 1.4 0.4
C 0.7 0.3 -0.5
C 1.4 0.4 -1.8
C 2.3 -0.8 -1.5
C 2.0 -0.6 -0.0
C -0.5 -0.6 -0.5
O -0.9 -1.3 -1.4
H -2.9 -1.7 0.4
H -3.2 -0.6 1.8
H -3.2 0.1 0.1
H -0.8 -1.1 1.5
H -2.0 1.2 2.7
H -0.0 2.2 -0.2
H 1.2 1.9 1.0
H 2.0 1.3 -1.9
H 0.8 0.3 -2.7
H 1.9 -1.7 -1.9
H 3.4 -0.7 -1.8
H 2.7 -0.0 0.5
H 1.8 -1.5 0.6

Transition state (Å), 386 kJ/mol above it:
C -2.1 0.3 2.1
C -1.2 0.5 1.0
C -1.7 0.3 -1.1
N -2.9 0.7 -1.3
C -0.5 -0.4 -1.6
C 0.6 -0.3 -0.5
C 1.6 0.9 -0.6
C 2.7 -0.1 -0.3
C 1.8 -1.3 -0.7
C -0.1 -0.5 0.8
O 0.0 -1.4 1.5
H -2.5 -0.7 2.1
H -1.7 0.6 3.1
H -3.0 1.0 2.0
H -0.8 1.6 0.9
H -2.4 0.7 -0.1
H -0.8 -1.5 -1.7
H -0.3 0.0 -2.5
H 1.4 1.7 0.1
H 1.6 1.3 -1.6
H 2.9 -0.1 0.8
H 3.6 0.1 -0.8
H 1.8 -2.1 -0.1
H 2.0 -1.5 -1.7

Product (Å), at 1 kJ/mol:
C -1.8 0.1 2.5
C -1.0 0.6 1.4
C -1.7 0.0 -1.9
N -2.7 0.7 -2.0
C -0.5 -0.8 -1.8
C 0.4 -0.3 -0.7
C 1.0 1.1 -0.8
C 2.4 0.4 -0.3
C 1.8 -1.0 -0.7
C -0.3 -0.6 0.6
O -0.5 -1.7 1.0
H -2.6 -0.5 2.2
H -1.2 -0.4 3.3
H -2.2 1.0 3.0
H -0.1 1.2 1.7
H -1.5 1.2 0.7
H -0.8 -1.8 -1.7
H 0.0 -0.7 -2.8
H 0.6 1.9 -0.3
H 1.1 1.3 -1.9
H 2.4 0.5 0.8
H 3.3 0.7 -0.8
H 2.0 -1.8 0.0
H 2.1 -1.3 -1.7

Bond lengths, start to saddle to product (Å; atoms in order): C2–C3 1.52, 2.15, 3.44; N4–H16 1.02, 1.32, 2.89; C2–H16 2.58, 1.65, 1.09